Calculated reaction energies (electronic energies, gas phase; products apart; closed-shell steps only; ±2 kJ/mol)

**C=CC(C)(N)C=O**
  CC1=CCOC1N   ΔE -29 kJ/mol
  C#C.C/C(N)=C/O   ΔE 180 kJ/mol  (loss of acetylene)
  C=CC(C)=N.[C-]#[O+].[H][H]   ΔE 111 kJ/mol
  C[C@H]1N[C@]1(C)C=O   ΔE 19 kJ/mol
  C=C.CC(=N)C=O   ΔE 77 kJ/mol  (loss of ethylene)